Computed reactions and barriers (electronic energies, gas phase; products apart, ions in contact; closed-shell steps only)

C[CH:2](C=[CH2:1])[C:3](F)=[S:4]>>C[C:2]1=C[CH2:1][S:4][CH:3]1F
broken C2–H5; formed C1–S4, C3–H5
reaction energy -15.2 ± 0.5 kcal/mol, Ea = 51.8 ± 0.5 kcal/mol

C=C[CH:1](C)C(F)=[S:2]>>C=C/[C:1](C)=C(/F)[SH:2]
broken C1–H3; formed S2–H3
reaction energy 3.3 ± 0.5 kcal/mol, Ea = 59.2 ± 0.5 kcal/mol

CC([CH:2]=[CH2:1])[C:3](F)=[S:4]>>C[C@H]1[C@H:2]2[CH2:1][S:4][C@@:3]12F
formed C1–S4, C2–C3
reaction energy 17.4 ± 0.5 kcal/mol, Ea = 59.5 ± 2.1 kcal/mol

C=C[CH:1]([CH3:2])[C:3](F)=[S:4]>>C=C[C@@H:1]1[C@:3](F)([CH3:2])[S:4]1
broken C1–C2; formed C1–S4, C2–C3
reaction energy 2.1 ± 0.5 kcal/mol, Ea = 61.2 ± 0.5 kcal/mol

C=C[CH:1](C)[C:2](=S)[F:3]>>C=C[C:1](C)=[C:2]=S.[FH:3]
broken C1–H4, C2–F3; formed F3–H4
reaction energy 15.2 ± 0.5 kcal/mol, Ea = 62.0 ± 0.5 kcal/mol

C#CCC(O)[OH+:1][BH-:2](CF)[CH2:3]S>>C#CCC(O)[O:1][BH:2]CF.S[CH3:3]
broken O1–H4, B2–C3; formed H4–C3
reaction energy -7.5 ± 0.8 kcal/mol, Ea = 41.5 ± 0.8 kcal/mol

C#C[CH2:1][CH:2](O)[OH+:3][BH-](CF)CS>>C#C[CH3:1].O/[CH:2]=[O+:3]\[BH-](CF)CS
broken C1–C2, O3–H4; formed C1–H4
reaction energy 2.9 ± 0.8 kcal/mol, Ea = 60.2 ± 0.8 kcal/mol

C[O+]([CH:1](C)[Br:2])[BH3-:3]>>C[O+]([CH2:1]C)[BH2:3].[Br-:2]
broken C1–Br2, B3–H4; formed C1–H4
reaction energy 9.5 ± 0.5 kcal/mol, Ea = 37.9 ± 0.5 kcal/mol

CC(Br)[O+:1]([CH3:2])[BH3-:3]>>CC(Br)[O:1][BH2:3].[CH4:2]
broken O1–C2, B3–H4; formed C2–H4
reaction energy -39.8 ± 0.4 kcal/mol, Ea = 58.8 ± 0.4 kcal/mol

C[CH:1](Br)[O+:2](C)[BH3-:3]>>C[CH2:1]Br.C[O:2][BH2:3]
broken C1–O2, B3–H4; formed C1–H4
reaction energy -33.5 ± 0.4 kcal/mol, Ea = 64.8 ± 0.4 kcal/mol

CC1=C[O:1][NH:2]1>>CC(C=[O:1])=[NH:2]
broken O1–N2
reaction energy -61.1 ± 0.4 kcal/mol, Ea = 19.2 ± 0.3 kcal/mol

C[C:1]1=[CH:2]ON1>>C[CH:1]1NO[C:2]1
broken C2–H3; formed C1–H3
reaction energy 35.6 ± 0.4 kcal/mol, Ea = 59.2 ± 0.3 kcal/mol

CC([CH:3](C)[O:2]C#[CH:1])=[C:4](C)C>>C/C(=[CH:3]\C)[C:4](C)(C)[CH:1]=C=[O:2]
broken O2–C3; formed C1–C4
reaction energy -36.8 ± 0.4 kcal/mol, Ea = 16.9 ± 0.4 kcal/mol

C#CC(C)CC([CH3:1])=[O:2]>>C#CC(C)CC(=[CH2:1])[OH:2]
broken C1–H3; formed O2–H3
reaction energy 11.3 ± 0.3 kcal/mol, Ea = 69.3 ± 0.3 kcal/mol

CC(CC([CH3:3])=[O:4])[C:2]#[CH:1]>>CC1CC(=[CH2:3])[O:4][C:2]1=[CH2:1]
broken C3–H5; formed C1–H5, C2–O4
reaction energy -15.0 ± 0.3 kcal/mol, Ea = 69.3 ± 2.0 kcal/mol

C[CH:2](C#[CH:1])C[C:3](C)=[O:4]>>C[C:2]1=C=[CH:1][C:3](C)([OH:4])C1
broken C2–H5; formed C1–C3, O4–H5
reaction energy 41.5 ± 0.3 kcal/mol, Ea = 82.4 ± 0.3 kcal/mol

CC([CH2:3]C(C)[C:2]#[CH:1])=[O:4]>>CC1=[CH:3]C(C)[CH:2]=[CH:1][O:4]1
broken C3–H5; formed C1–O4, C2–H5
reaction energy -18.4 ± 0.3 kcal/mol, Ea = 84.7 ± 0.3 kcal/mol

CC(=O)[CH2:3]C(C)[C:2]#[CH:1]>>CC(=O)[C@@H:3]1[C@H](C)[C:2]1=[CH2:1]
broken C3–H4; formed C1–H4, C2–C3
reaction energy 4.1 ± 0.3 kcal/mol, Ea = 87.6 ± 0.3 kcal/mol

C[C:4](C[CH:2](C#[CH:1])[CH3:3])=[O:5]>>C[C:4]1([CH3:3])C[CH:2]=C=[CH:1][O:5]1
broken C2–C3; formed C1–O5, C3–C4
reaction energy 26.6 ± 0.3 kcal/mol, Ea = 92.6 ± 0.3 kcal/mol

C[C:5](=O)[O:4][CH2:1][S:2](=O)(Cl)=[O:3]>>C[C:5](=O)[O:3][S:2](=O)Cl.[CH2:1]=[O:4]
broken C1–S2, O4–C5; formed O3–C5
reaction energy 21.9 ± 0.6 kcal/mol, Ea = 44.8 ± 0.6 kcal/mol

CC(=O)O[CH2:1][S:2](=O)(=O)[Cl:3]>>CC(=O)O[CH:1]=[S:2](=O)=O.[ClH:3]
broken C1–H4, S2–Cl3; formed Cl3–H4
reaction energy 42.3 ± 0.7 kcal/mol, Ea = 59.7 ± 0.6 kcal/mol

C[C:3](O[CH2:1]S(=O)(Cl)=[O:2])=[O:4]>>C[C:3]1([OH:4])O[CH:1]=S(=O)(Cl)[O:2]1
broken C1–H5; formed O2–C3, O4–H5
reaction energy 58.5 ± 0.7 kcal/mol, Ea = 61.9 ± 0.6 kcal/mol

CC(=O)O[CH2:1]S(=O)(Cl)=[O:2]>>CC(=O)O[CH:1]=S(=O)(Cl)[OH:2]
broken C1–H3; formed O2–H3
reaction energy 48.8 ± 0.6 kcal/mol, Ea = 68.2 ± 0.6 kcal/mol

O=[S:1](Cl)(COC([CH3:3])=[O:4])=[O:2]>>O=[S:1]1(Cl)([OH:2])COC(=[CH2:3])[O:4]1
broken C3–H5; formed S1–O4, O2–H5
reaction energy 59.6 ± 0.6 kcal/mol, Ea = 72.4 ± 0.6 kcal/mol

N[C@@H:1]([Br:2])[C@@H:3](N)C(=O)CO>>N/[CH:1]=[C:3](\N)C(=O)CO.[BrH:2]
broken C1–Br2, C3–H4; formed Br2–H4
reaction energy 14.9 ± 0.6 kcal/mol, Ea = 30.5 ± 0.6 kcal/mol

N[C@@H:3](C(CO)=[O:4])[C@H:2](Br)[NH2:1]>>Br[CH:2]=[NH:1].N/[CH:3]=C(/CO)[OH:4]
broken N1–H5, C2–C3; formed O4–H5
reaction energy 33.4 ± 0.6 kcal/mol, Ea = 48.6 ± 0.7 kcal/mol

N[C@H]([C@H](Br)[NH2:1])[C:2](CO)=[O:3]>>N[C@@H]1[C@H](Br)[NH:1][C@:2]1(CO)[OH:3]
broken N1–H4; formed N1–C2, O3–H4
reaction energy 16.2 ± 0.6 kcal/mol, Ea = 55.7 ± 0.6 kcal/mol